Calculated reaction energies (gas phase, no zero-point energy; products apart; closed-shell steps only)

reactant: CN/C=C(\F)C=N
product: CNCC1(F)C=N1
reaction energy: 27.3 ± 0.5 kcal/mol

reactant: CN/C=C(\F)C=N
product: C/N=C/C(F)=C/N
reaction energy: -1.1 ± 0.5 kcal/mol

reactant: CN/C=C(\F)C=N
product: C=[NH+]C/C(F)=C/[NH-]
reaction energy: 50.6 ± 0.5 kcal/mol

reactant: CN/C=C(\F)C=N
product: FC1=CNCNC1
reaction energy: -4.4 ± 0.5 kcal/mol

reactant: CN/C=C(\F)C=N
product: C#CNC.C#N.F
reaction energy: 44.8 ± 0.5 kcal/mol

reactant: CN/C=C(\F)C=N
product: C#N.CN/C=C\F
reaction energy: 16.5 ± 0.5 kcal/mol

reactant: COC(C)(C=O)ONS
product: COC(C)(O)C=O.N=S
reaction energy: -6.2 ± 2.1 kcal/mol

reactant: COC(C)(C=O)ONS
product: C/C(=C\O)ONS.C=O
reaction energy: 23.4 ± 0.6 kcal/mol